Computed activation energies (electronic energies, gas phase; relative to separate molecules; closed-shell steps only)

Reactions of C=C1CPC1=S.O=C(Cl)C1BO1

| product | barrier (kcal/mol) | kind |
|---|---|---|
| O=C(Cl)[C@H]1C[C@]2(BO1)CPC2=S | 1.3 ± 0.8 |  |
| O=C(Cl)[C@H]1OB1C[C@H]1CPC1=S | 15.6 ± 0.9 | addition |
| Cl[C@]1([C@H]2BO2)OCC2=C(PC2)S1 | 19.1 ± 0.9 | [4+2] cycloaddition |
| CC1=C(SC2(C(=O)Cl)BO2)PC1 | 45.4 ± 0.8 | addition |

Reactions of CC(=O)NPO.CCN(S)C#N

| product | barrier (kcal/mol) | kind |
|---|---|---|
| CCN(S)/C=N/P(O)NC(C)=O | 47.2 ± 0.8 | addition |
| CCN(S)C(=N)N(PO)C(C)=O | 60.9 ± 0.8 | addition |

Reactions of CC1(/C=N\S)CCC1

| product | barrier (kcal/mol) | kind |
|---|---|---|
| CCC/C(C)=C/N=S | 53.7 ± 0.6 |  |

Reactions of C=C(C#N)CO.CC1=C(C=N)C1

| product | barrier (kcal/mol) | kind |
|---|---|---|
| C[C@]12C[C@@]1(C=N)CC(CO)=C=N2 | 24.8 ± 0.8 | [4+2] cycloaddition |
| C=C(CO)C(=N)C1(C=N)CC1=C | 37.5 ± 0.8 | addition |
| CC1=C(C(=N)CC(=C=N)CO)C1 | 70.6 ± 0.9 | addition |

Reactions of C[SiH](C)SC(C)(C)C

| product | barrier (kcal/mol) | kind |
|---|---|---|
| C=C(C)C.C[SiH](C)S | 62.9 ± 0.6 |  |
| CC(C)C.C[Si](C)=S | 75.9 ± 2.1 |  |
| CC(C)CS[SiH](C)C | 79.7 ± 0.6 |  |
| C.C[SiH]1CC(C)(C)S1 | 86.0 ± 0.6 | loss of methane |
| CC(C)=S.C[SiH](C)C | 92.4 ± 0.6 |  |
| CS[SiH](C)C(C)(C)C | 104.3 ± 2.1 |  |

Reactions of CC/N=C(/C)B(C)C

| product | barrier (kcal/mol) | kind |
|---|---|---|
| C=C(NCC)B(C)C | 60.2 ± 0.6 | [1,3] hydrogen shift |

Reactions of CC(C)(F)CN

| product | barrier (kcal/mol) | kind |
|---|---|---|
| C=C(C)CN.F | 59.5 ± 0.4 | loss of hydrogen fluoride |
| CC(C)=CN.F | 60.3 ± 0.4 | loss of hydrogen fluoride |
| CC(C)(N)CF | 64.7 ± 0.4 |  |
| C=N.CC(C)F | 110.5 ± 0.5 |  |
| C=C(C)F.CN | 115.5 ± 0.4 | loss of methylamine |
| CCC(C)(N)F | 123.2 ± 0.5 |  |

Reactions of C=NN(C)C1=C(SC#N)C1

| product | barrier (kcal/mol) | kind |
|---|---|---|
| C#N.C=NN(C)C1=CC1=S | 50.5 ± 0.7 | loss of hydrogen cyanide |

Reactions of C=C[C@](C)(S)C[C@H]1CO1

| product | barrier (kcal/mol) | kind |
|---|---|---|
| C[C@H]1S[C@]1(C)C[C@H]1CO1 | 56.1 ± 0.7 |  |
| C=CC(C)(S)CCC=O | 59.9 ± 2.1 |  |
| C=CC(C)(S)/C=C\CO | 66.5 ± 0.6 |  |
| C=CC(C)=S.CC1CO1 | 83.4 ± 0.6 |  |

Reactions of CC=C=C(C)Br

| product | barrier (kcal/mol) | kind |
|---|---|---|
| Br.C=CC#CC | 45.2 ± 0.5 | loss of hydrogen bromide |
| CC#CC(C)Br | 46.8 ± 2.0 | [1,3] shift of a group |
| Br.C=C=C=CC | 54.9 ± 2.0 | loss of hydrogen bromide |
| CC1=C(Br)C1C | 57.4 ± 2.1 |  |
| C=C/C=C(\C)Br | 71.0 ± 0.4 | [1,3] hydrogen shift |

Reactions of CC[SiH](C)C=C1CNC1

| product | barrier (kcal/mol) | kind |
|---|---|---|
| CC[SiH](C)C#CCNC | 72.4 ± 2.1 |  |
| CC[SiH](C)CC12CN1C2 | 74.9 ± 0.6 |  |
| C[SiH]1CCC2(CNC2)C1 | 95.6 ± 0.6 |  |

Reactions of C1=C2CN=C2C1.O=C=CN1CO1

| product | barrier (kcal/mol) | kind |
|---|---|---|
| O=C=CN1O[C@H]1[C@H]1CC2=C1CN2 | 52.8 ± 0.9 | addition |